Loss of ethanol, calculated (gas phase, electronic energies; products apart; closed-shell steps only; machine-learned potential, ±0.6 kcal/mol)

(barrier, reaction energy; kcal/mol)
C=NC(C)(CC)OCC → C=NC(=C)CC.CCO: 61, 19
CCOC(C)(Cl)CF → C=C(Cl)CF.CCO: 78, 24
CCOC/C(O)=N\C → C=NC(=C)O.CCO: 80, 22
CCOC(C)(Cl)CF → C/C(Cl)=C\F.CCO: 81, 23
C[C@@H]1CC[C@](C)(OCO)C1 → CC1CCC(=O)C1.CCO: 106, 5
CC[C@@H](NO)[C@@H](OC)[C@H](C)O → CC/C(=C\OC)NO.CCO: 113, 25